Reactions found by calculation (gas phase, electronic energies; relative to separate molecules; machine-learned potential, ±0.6 kcal/mol)

C=[C:2]=[CH:1]C#N.[O+](=[O:3])[O-:4] → C=[C:2]1[CH:1](C#N)[O:3]O[O:4]1 ([3+2] cycloaddition): formed C1–O3, C2–O4; energy change -61.1 kcal/mol; activation energy 7.7 kcal/mol

N#CC=[C:1]=[CH2:2].[O+](=[O:3])[O-:4] → N#C/C=[C:1]1/[CH2:2][O:4]O[O:3]1 ([3+2] cycloaddition): formed C1–O3, C2–O4; energy change -68.2 kcal/mol; activation energy 8.4 kcal/mol